Lowest calculated barriers found (gas phase, no zero-point energy; reactants and products apart; closed-shell steps only; machine-learned potential)

Start: CC(=O)CCN=C=O

| product | reaction energy (kcal/mol) | barrier (kcal/mol) | kind |
|---|---|---|---|
| C=NC(=O)OC(=C)C | 24.8 ± 0.6 | 50.8 ± 0.6 | [3,3] sigmatropic shift |
| CC1CC=NC(=O)O1 | 5.5 ± 0.6 | 63.1 ± 0.6 |  |
| C=C1CCNC(=O)O1 | 0.5 ± 0.6 | 64.9 ± 0.6 |  |
| CC1=CCNC(=O)O1 | -3.0 ± 0.6 | 66.9 ± 0.6 |  |
| C/C(O)=C\CN=C=O | 12.0 ± 0.6 | 69.2 ± 0.6 | [1,3] hydrogen shift |
| C=CC(C)=O.N=C=O | 17.4 ± 0.6 | 71.8 ± 0.6 | loss of isocyanic acid |

Start: C=P.O=C=NCCc1ccccc1

| product | reaction energy (kcal/mol) | barrier (kcal/mol) | kind |
|---|---|---|---|
| C=PN(C=O)CCc1ccccc1 | -25.2 ± 0.9 | 37.6 ± 0.9 | addition |

Start: CC#CCN=C=O.CN(C)C

| product | reaction energy (kcal/mol) | barrier (kcal/mol) | kind |
|---|---|---|---|
| CC#CCNC(=O)CN(C)C | -21.4 ± 0.8 | 88.6 ± 0.8 | addition |

Start: O=C=NCO.c1cc[nH]c1

| product | reaction energy (kcal/mol) | barrier (kcal/mol) | kind |
|---|---|---|---|
| O=C1[C@H]2C=C[C@H](N2)N1CO | 9.0 ± 0.7 | 33.9 ± 0.7 | [4+2] cycloaddition |
| O=C(NCO)C1C=CC=N1 | -8.8 ± 0.7 | 41.9 ± 0.7 | addition |
| O=C(/N=C\O)C1CC=CN1 | -5.5 ± 0.7 | 42.0 ± 0.7 | addition |
| O=C(/N=C/O)C1C=CNC1 | -0.5 ± 0.7 | 43.2 ± 0.7 | addition |
| OC/N=C(/O)n1cccc1 | -3.1 ± 0.7 | 49.4 ± 0.7 | addition |
| OC/N=C(/O)C1C=CN=C1 | 14.4 ± 0.7 | 55.5 ± 0.7 | addition |

Start: CN(N)C1OCC1=N

| product | reaction energy (kcal/mol) | barrier (kcal/mol) | kind |
|---|---|---|---|
| CN=N.N=C1COC1 | 22.2 ± 0.6 | 67.0 ± 2.1 |  |
| CN1NCC(=N)C1O | -21.4 ± 0.6 | 67.0 ± 0.6 |  |
| COC(C#N)N(C)N | -11.6 ± 0.6 | 90.3 ± 0.6 |  |

Start: C=CC(=N)CF.NC1C=C1Br

| product | reaction energy (kcal/mol) | barrier (kcal/mol) | kind |
|---|---|---|---|
| N[C@H]1[C@@H]2NC(CF)=CC[C@]12Br | -61.3 ± 0.8 | 16.9 ± 0.8 | [4+2] cycloaddition |
| C[C@H](C(=N)CF)[C@]1(Br)C=C1N | -36.6 ± 0.8 | 31.1 ± 0.8 | addition |

Start: C=CCC1(S)CNSC1

| product | reaction energy (kcal/mol) | barrier (kcal/mol) | kind |
|---|---|---|---|
| C=CC.S=C1CNSC1 | 25.1 ± 0.6 | 41.8 ± 0.6 | loss of propene |
| C[C@H]1C[C@@]2(CNSC2)S1 | -5.5 ± 0.6 | 51.2 ± 2.1 |  |
| C=CC.SC1=CSNC1 | 23.3 ± 0.7 | 60.2 ± 0.6 | loss of propene |
| C1CSC2(C1)CNSC2 | -19.1 ± 0.6 | 61.6 ± 2.1 |  |
| C=CCC(=S)CSNC | 16.1 ± 0.6 | 73.4 ± 0.6 |  |
| C=CCC(=S)CNSC | 15.0 ± 0.7 | 82.3 ± 0.6 |  |
| SC12CCCN(C1)SC2 | -15.6 ± 0.6 | 82.9 ± 0.6 |  |

Start: O=C=NCS.c1c[nH]cn1

| product | reaction energy (kcal/mol) | barrier (kcal/mol) | kind |
|---|---|---|---|
| SC/N=C1/O[C@H]2N=C[C@@H]1N2 | 27.1 ± 0.7 | 39.8 ± 0.7 | [4+2] cycloaddition |
| O=C(/N=C\S)C1CN=CN1 | 2.2 ± 0.7 | 42.4 ± 0.7 | addition |
| O=C(/N=C/S)C1CN=CN1 | 2.2 ± 0.7 | 42.5 ± 0.7 | addition |